Addition: 6 computed examples (gas phase, no zero-point energy; relative to separate molecules; closed-shell steps only; ±4 kJ/mol)

barrier, reaction energy in kJ/mol
CC/C(O)=N/C.O=C=C=C=O | C/C=C(\O)N(C)C(=O)C=C=O | 98 | -58
ClC1=CCNN1.NC1=CC1(O)O | N[C@@H]1[C@@H]([C@H]2CNN=C2Cl)C1(O)O | 120 | -227
CP1CC=CN1.OC(O)CS | CP1CC(C(O)(O)CS)CN1 | 421 | -77
FC1=C(Br)CO1.FC1=NCC=C1 | FC1=NC=C[C@@H]1[C@]1(F)OC[C@H]1Br | 118 | -149
CCCC(=O)F.CO/N=C(/C)N | CON[C@@](C)(N)[C@H](C)CC(=O)F | 322 | -3
C/C(Cl)=N\O.S=C1NCC1Cl | CC(Cl)(NO)SC1=C(Cl)CN1 | 160 | 51